Calculated relative energies of isomers, kcal/mol (gas phase, electronic energies; best shapes found; machine-learned potential, ±0.8 kcal/mol)

| isomer | energy |
|---|---|
| CN(C)CSC(=O)CS(C)(=O)=O | 0.0 |
| CN1CSC(O)(CS(C)(=O)=O)C1 | 0.6 |
| CN(C)CS/C(O)=C/S(C)(=O)=O | 11.3 |
| CN(C)CSC(=O)C=S(C)(=O)O | 32.6 |
| C=S(=O)(O)CC(=O)SCN(C)C | 48.2 |
| C=S1(=O)CC(O)(SCN(C)C)O1 | 71.7 |